Calculated reactions (electronic energies, gas phase; relative to separate molecules; products apart, ions in contact; closed-shell steps only; ±0.7 kcal/mol)

COC[CH2:1][NH2:2].C[P:4](C)(C)=[CH2:3]>>COC[CH2:1][CH2:3][P:4](C)(C)(C)[NH2:2]
broken C1–N2; formed C1–C3, N2–P4
Ea = 80.6 kcal/mol, reaction energy -15.7 kcal/mol

C=[N+:2](C)[O-:3].FC(F)(F)c1ccc(C[NH2:1])cc1>>C=[N+:2](C)[NH:1]Cc1ccc(C(F)(F)F)cc1.[OH-:3]
broken N1–H4, N2–O3; formed N1–N2, H4–O3
Ea = 64.7 kcal/mol, reaction energy 37.5 kcal/mol

C[N+](=[CH2:2])[O-:3].OCCC[NH2:1]>>CN([CH2:2][NH:1]CCCO)[OH:3]
broken N1–H4; formed N1–C2, H4–O3
Ea = 24.8 kcal/mol, reaction energy -12.4 kcal/mol

C=[N+]([CH3:2])[O-:3].OCCC[NH2:1]>>C=[N+]([CH2-:2])[OH:3].OCCC[NH2:1]
broken N1–H4, C2–H5; formed N1–H5, H4–O3
Ea = 37.8 kcal/mol, reaction energy 33.5 kcal/mol

C[N+](=[CH2:3])[O-:4].NCC[CH2:1][OH:2]>>CN([CH:3])[O:4][CH2:1]CCN.[OH2:2]
broken C1–O2, C3–H5; formed C1–O4, O2–H5
Ea = 86.8 kcal/mol, reaction energy 29.2 kcal/mol